Isomers, calculated energies in kcal/mol (gas phase, no zero-point energy; best shapes found)

| isomer | energy |
|---|---|
| C=C1OC(Br)OC1=O | 0 |
| C=C(OC=O)C(=O)Br | 2 ± 1 |
| O=C1OCO/C1=C\Br | 3 ± 1 |
| O=C1OCO/C1=C/Br | 7 ± 1 |
| O=C=C(CBr)OC=O | 16 ± 1 |

| isomer | energy |
|---|---|
| CC(O)(/N=C/CP)NN | 0 |
| CC(=O)N(CCP)NN | 5 ± 1 |
| CC1OPCCN1NN | 5 ± 1 |
| CC1(O)PCCN1NN | 16 ± 1 |
| CC1(O)N(N)N1CCP | 30 ± 1 |
| C=C(O)N(CCP)NN | 32 ± 1 |

| isomer | energy |
|---|---|
| CC[C@H]1C[C@H](C)N=NS1 | 0 |
| CCC(S)CC(C)=[N+]=[N-] | 10 ± 1 |
| C=CCC(CC)SN=N | 20 ± 1 |
| CC[C@H]([S-])C[C@H](C)[N+]#N | 32 ± 2 |

| isomer | energy |
|---|---|
| CC(=S)COCBr | 0 |
| C[C@]1(S)CO[C@H]1Br | 2 ± 1 |
| C/C(S)=C\OCBr | 3 ± 1 |
| C=C(S)COCBr | 3 ± 1 |